Computed reactions, easiest found (gas phase, electronic energies; relative to separate molecules; closed-shell steps only; from a machine-learned potential)

reaction, barrier, reaction energy (kcal/mol)
CC(Br)CS.N=C=C=CNN>>CC(Br)CS/C(C=N)=C\NN,51.0 ± 2.1,-42.6 ± 0.8
CC(Br)CS.N=C=C=CNN>>N=C(/C=C\NN)CC(Br)CS,58.6 ± 2.1,-46.4 ± 0.8
OC1=CC2(C=C1)CN2>>C=[NH+][c-]1ccc(O)c1,29.5 ± 0.6,+3.0 ± 0.6
OC1=CC2(C=C1)CN2>>O=C1C=CC2(CN2)C1,61.8 ± 0.6,-13.8 ± 0.6
OC1=CC2(C=C1)CN2>>NCC1=C=CC(O)=C1,64.6 ± 0.7,+50.6 ± 2.1
OC1=CC2(C=C1)CN2>>NCC1=C=C(O)C=C1,74.6 ± 2.1,+51.6 ± 2.1
OC1=CC2(C=C1)CN2>>NCC1=CC(=O)C=C1,77.0 ± 0.6,-19.0 ± 0.6
OC1=CC2(C=C1)CN2>>CNC1=CC(=O)C=C1,94.7 ± 0.6,-23.3 ± 0.6